Calculated start, saddle point and product (gas phase, electronic energies; machine-learned potential, ±0.6 kcal/mol)

O=C(/C=C/CO)CF → O=C(CF)CC1CO1

Reactant (Å):
C 0.975 1.008 1.729
O 1.876 0.169 2.436
C 0.176 0.237 0.727
C 0.146 0.576 -0.569
C -0.597 -0.074 -1.663
O -0.540 0.385 -2.789
C -1.467 -1.310 -1.512
F -1.506 -1.859 -0.246
H 1.497 1.835 1.242
H 0.313 1.426 2.486
H 2.499 -0.194 1.804
H -0.366 -0.619 1.100
H 0.709 1.435 -0.917
H -2.481 -1.036 -1.800
H -1.093 -2.063 -2.202

Transition state (Å), 66.9 kcal/mol above it:
C 0.504 1.364 1.799
O 1.147 0.075 1.713
C -0.267 0.600 0.827
C 0.299 0.589 -0.496
C -0.092 -0.320 -1.565
O 0.119 -0.076 -2.741
C -0.773 -1.648 -1.276
F -0.739 -2.012 0.061
H 1.100 2.191 1.429
H 0.078 1.530 2.779
H 1.276 0.099 0.435
H -1.079 -0.020 1.167
H 0.661 1.544 -0.861
H -1.816 -1.581 -1.586
H -0.273 -2.418 -1.859

Product (Å), at 10.5 kcal/mol:
C -0.269 1.272 1.894
O -0.798 -0.005 1.521
C -0.612 0.985 0.504
C 0.446 0.657 -0.517
C -0.067 -0.491 -1.358
O -0.876 -0.328 -2.243
C 0.366 -1.895 -0.989
F 1.650 -1.905 -0.477
H 0.773 1.262 2.186
H -0.931 1.879 2.497
H 1.376 0.391 -0.020
H -1.537 1.378 0.101
H 0.603 1.514 -1.171
H -0.310 -2.276 -0.224
H 0.331 -2.526 -1.873

Bond lengths, start to saddle to product (Å; atoms in order): O2–H11 0.96, 1.29, 2.69; O2–C3 2.41, 1.75, 1.43; C4–H11 3.43, 1.44, 1.09


CC#C[C@]1(C)C[SiH2][C@H](C)S1 → CC1[C-]2[S+]3C(C)[SiH]1CC23C

Reactant (Å):
C -1.677 2.908 -0.498
C -1.075 1.734 0.125
C -0.586 0.755 0.636
C 0.078 -0.402 1.242
C -0.295 -0.523 2.717
C 1.598 -0.285 1.023
Si 1.886 -0.672 -0.791
C 0.368 -1.735 -1.187
C -0.558 -1.180 -2.269
S -0.463 -1.960 0.418
H -1.803 2.754 -1.569
H -1.049 3.784 -0.354
H -2.656 3.115 -0.068
H -1.372 -0.626 2.838
H 0.028 0.375 3.243
H 0.198 -1.389 3.154
H 2.096 -1.039 1.636
H 1.949 0.701 1.326
H 3.144 -1.420 -1.001
H 1.912 0.534 -1.645
H 0.710 -2.733 -1.468
H -0.023 -1.081 -3.215
H -0.936 -0.200 -1.985
H -1.410 -1.841 -2.425

Transition state (Å), 52.7 kcal/mol above it:
C 0.305 2.023 1.894
C -0.344 1.007 1.003
C -0.782 1.025 -0.239
C -1.127 -0.211 -1.002
C -2.198 -0.013 -2.054
C -1.348 -1.418 -0.068
Si 0.191 -1.149 0.921
C 1.481 -0.987 -0.437
C 2.639 -0.016 -0.225
S 0.477 -0.568 -1.895
H -0.262 2.175 2.812
H 1.319 1.728 2.170
H 0.356 2.963 1.351
H -3.143 0.219 -1.563
H -2.324 -0.916 -2.651
H -1.937 0.821 -2.703
H -1.361 -2.351 -0.631
H -2.268 -1.316 0.510
H 0.611 -2.062 2.010
H -0.577 0.037 1.799
H 1.861 -2.002 -0.588
H 3.213 -0.281 0.666
H 2.260 0.998 -0.116
H 3.314 -0.034 -1.079

Product (Å), at 20.3 kcal/mol:
C 0.425 2.153 1.473
C -0.480 1.003 1.054
C -0.872 1.048 -0.422
C -1.288 -0.275 -0.909
C -2.169 -0.402 -2.121
C -1.310 -1.418 0.104
Si 0.109 -0.789 1.150
C 1.384 -0.854 -0.231
C 2.805 -0.353 -0.011
S 0.496 0.248 -1.424
H 0.705 2.089 2.525
H 1.339 2.163 0.877
H -0.076 3.104 1.304
H -3.208 -0.392 -1.787
H -1.987 -1.338 -2.649
H -2.019 0.439 -2.794
H -1.185 -2.395 -0.364
H -2.275 -1.399 0.616
H 0.485 -1.476 2.404
H -1.423 1.064 1.611
H 1.388 -1.852 -0.675
H 3.331 -1.026 0.666
H 2.817 0.642 0.428
H 3.367 -0.313 -0.944

Bond lengths, start to saddle to product (Å; atoms in order): Si7–H20 1.48, 1.66, 2.45; C2–Si7 3.92, 2.22, 1.89; C2–H20 3.67, 1.28, 1.10; C3–S10 2.73, 2.62, 1.87


CC1=NC=C=CC1 → C#C/C=N\C(=C)C (ring opening)

Reactant (Å):
C 0.560 0.411 1.865
C 0.276 -0.096 0.489
N 0.612 -1.291 0.166
C 0.447 -1.560 -1.242
C -0.579 -0.967 -1.848
C -1.222 0.131 -1.445
C -0.387 0.916 -0.482
H 1.148 -0.309 2.424
H -0.374 0.606 2.392
H 1.097 1.360 1.807
H 1.225 -2.155 -1.692
H -2.288 0.292 -1.533
H 0.431 1.481 -0.940
H -0.989 1.628 0.081

Transition state (Å), 26.4 kcal/mol above it:
C 1.264 0.513 1.406
C 0.054 0.016 0.684
N 0.017 -1.314 0.427
C -0.134 -1.767 -0.788
C -0.409 -0.872 -1.893
C -0.731 0.360 -1.713
C -0.874 0.856 0.063
H 2.149 -0.041 1.096
H 1.149 0.374 2.482
H 1.411 1.574 1.214
H -0.053 -2.835 -0.925
H -1.203 1.133 -2.293
H -0.769 1.920 0.244
H -1.911 0.530 0.039

Product (Å), at -6.0 kcal/mol:
C 1.326 0.525 1.504
C 0.026 0.154 0.864
N -0.049 -1.213 0.518
C -0.287 -1.569 -0.684
C -0.459 -0.709 -1.823
C -0.593 -0.072 -2.840
C -1.013 0.980 0.729
H 2.150 0.379 0.806
H 1.512 -0.117 2.365
H 1.315 1.564 1.824
H -0.357 -2.633 -0.884
H -0.715 0.517 -3.715
H -0.954 1.995 1.093
H -1.941 0.647 0.286

Changing bonds at start, saddle and product (Å; atoms numbered as listed): C6–C7 1.50, 1.85, 3.74